Calculated reaction path (gas phase, electronic energies; machine-learned potential, ±3 kJ/mol)

CON(C)[C@@]1(Br)[SiH2][C@@]1(C)N → CON(C)[C]C(C)(N)[SiH2]Br

Start (Å)
C 1.11 -2.07 -1.85
O -0.08 -2.01 -1.08
N -0.03 -1.10 -0.00
C 0.74 -1.61 1.11
C 0.07 0.23 -0.34
Br 1.98 0.95 -0.55
Si -1.11 1.18 -1.41
C -0.82 1.27 0.44
C -0.19 2.40 1.22
N -1.91 0.57 1.10
H 1.28 -1.14 -2.39
H 1.99 -2.30 -1.24
H 0.94 -2.88 -2.56
H 0.63 -0.91 1.94
H 0.34 -2.58 1.39
H 1.81 -1.69 0.88
H -0.49 2.12 -2.35
H -2.36 0.55 -1.86
H 0.52 2.97 0.63
H -0.98 3.07 1.55
H 0.33 2.01 2.10
H -1.57 0.04 1.90
H -2.59 1.24 1.43

Saddle point (Å), 38 kJ/mol above the start
C 1.61 -2.04 -1.69
O 0.29 -2.08 -1.12
N 0.17 -1.10 -0.14
C 0.50 -1.58 1.19
C -0.27 0.05 -0.46
Br 1.56 1.69 -1.61
Si -1.10 1.36 -1.47
C -0.88 1.17 0.42
C -0.03 2.01 1.34
N -2.05 0.57 1.06
H 1.81 -1.06 -2.11
H 2.36 -2.30 -0.95
H 1.60 -2.80 -2.47
H 0.46 -0.75 1.87
H -0.22 -2.34 1.46
H 1.50 -2.01 1.18
H -1.02 2.46 -2.43
H -2.43 0.74 -1.72
H 0.87 2.38 0.85
H -0.62 2.87 1.67
H 0.26 1.45 2.23
H -1.90 0.51 2.06
H -2.88 1.12 0.90

Product (Å), -97 kJ/mol from the start
C 1.64 -2.51 -0.81
O 0.31 -2.59 -0.32
N -0.22 -1.30 0.07
C -1.60 -1.61 0.44
C 0.51 -0.27 -0.03
Br 0.47 2.22 -2.87
Si -0.90 1.72 -1.21
C 0.01 1.09 0.33
C 1.20 1.98 0.69
N -1.06 1.16 1.36
H 1.70 -1.90 -1.71
H 2.31 -2.11 -0.07
H 1.88 -3.55 -1.03
H -2.08 -0.69 0.75
H -2.09 -2.04 -0.43
H -1.59 -2.35 1.24
H -1.59 2.97 -0.83
H -1.85 0.71 -1.69
H 1.95 1.96 -0.10
H 0.89 3.01 0.85
H 1.66 1.61 1.61
H -0.75 0.67 2.19
H -1.20 2.12 1.64

Changing bonds at start, saddle and product (Å; atoms numbered as listed): C5–Br6 2.05, 2.71, 3.77; C5–Si7 1.85, 1.85, 2.71; Br6–Si7 3.21, 2.69, 2.21


CN(SCON)P1CCO1 → C=C.CN(P=O)SCON (retro-[2+2] cycloaddition)

Start (Å)
C 1.76 1.02 -0.00
N 0.36 1.14 0.39
S 0.03 1.26 2.04
C 0.06 -0.45 2.63
O -1.19 -1.09 2.73
N -1.69 -1.32 1.40
P -0.94 0.91 -0.67
C -0.42 -0.51 -1.76
C -0.10 0.56 -2.81
O -0.43 1.73 -2.04
H 2.35 1.73 0.56
H 2.14 0.01 0.18
H 1.85 1.25 -1.06
H 0.44 -0.42 3.65
H 0.74 -1.01 1.98
H -2.43 -0.63 1.28
H -2.15 -2.22 1.49
H -1.22 -1.19 -2.02
H 0.44 -1.07 -1.40
H 0.95 0.60 -3.12
H -0.73 0.51 -3.70

Saddle point (Å), 146 kJ/mol above the start
C 1.81 1.43 0.18
N 0.37 1.28 0.41
S -0.13 1.15 2.03
C 0.14 -0.60 2.42
O -1.03 -1.35 2.57
N -1.64 -1.49 1.27
P -0.78 1.18 -0.81
C -0.51 -0.70 -1.74
C -0.26 0.10 -2.87
O -0.07 1.89 -2.00
H 2.19 2.27 0.76
H 2.34 0.52 0.47
H 1.96 1.63 -0.88
H 0.63 -0.65 3.39
H 0.79 -1.01 1.64
H -2.30 -0.72 1.21
H -2.19 -2.33 1.39
H -1.47 -1.17 -1.62
H 0.32 -1.22 -1.28
H 0.73 0.24 -3.26
H -1.07 0.38 -3.53

Product (Å), -16 kJ/mol from the start
C 1.81 1.96 0.08
N 0.43 2.06 0.54
S 0.10 1.86 2.20
C 0.13 0.06 2.37
O -1.09 -0.61 2.21
N -1.52 -0.46 0.85
P -0.90 2.16 -0.47
C -0.45 -2.66 -1.99
C -0.40 -1.35 -2.18
O -0.43 2.10 -1.86
H 2.42 2.71 0.59
H 2.22 0.97 0.29
H 1.82 2.14 -0.99
H 0.44 -0.14 3.40
H 0.88 -0.32 1.68
H -2.51 -0.26 0.94
H -1.45 -1.39 0.45
H -1.29 -3.25 -2.31
H 0.37 -3.20 -1.52
H 0.44 -0.75 -1.87
H -1.21 -0.81 -2.66

Bond lengths, start to saddle to product (Å; atoms in order): P7–C8 1.86, 2.12, 5.08; C9–O10 1.45, 2.00, 3.47